Calculated reactions, lowest barriers found (gas phase, no zero-point energy; reactants and products apart; closed-shell steps only)

**C/C=C/C1C[O+]1[BH-](C)C**

| product | barrier (kJ/mol) | reaction energy (kJ/mol) |
|---|---|---|
| C/C=C/C(C)OB(C)C | 177 ± 3 | -281 ± 3 |

**COCCC(=O)O**

| product | barrier (kJ/mol) | reaction energy (kJ/mol) |
|---|---|---|
| C=CC(=O)O.CO | 240 ± 1 | 69 ± 1 |
| COCC=C(O)O | 311 ± 1 | 92 ± 1 |
| CCOC.O=C=O | 316 ± 1 | -22 ± 1 |
| COCC=C=O.O | 333 ± 1 | 157 ± 1 |
| COC(=O)CCO | 349 ± 1 | -8 ± 1 |
| O.O=C1CCOC1 | 352 ± 1 | 66 ± 1 |
| OC1(O)CCOC1 | 354 ± 1 | 36 ± 1 |
| C=O.CCC(=O)O | 379 ± 8 | 34 ± 1 |
| C=[O+][CH2-].CC(=O)O | 380 ± 2 | 303 ± 1 |
| C=C(O)OC.C=O | 395 ± 1 | 186 ± 1 |
| COC1CC1(O)O | 405 ± 1 | 163 ± 1 |

**CNC.CP(C)CC(=O)O**

| product | barrier (kJ/mol) | reaction energy (kJ/mol) |
|---|---|---|
| CNC(O)(CP(C)C)OC | 315 ± 3 | 25 ± 3 |
| CNCC(O)(O)CP(C)C | 346 ± 3 | -14 ± 3 |
| CN(C)O.CP(C)C[C]O | 506 ± 3 | 447 ± 3 |

**CCC(=O)O.CO**

| product | barrier (kJ/mol) | reaction energy (kJ/mol) |
|---|---|---|
| CCC(=O)OC.O | 170 ± 1 | -17 ± 1 |
| CCC(O)(O)OC | 311 ± 1 | 0 ± 1 |
| CCC(=O)CO.O | 346 ± 1 | 22 ± 1 |
| CC.COC(=O)O | 349 ± 1 | -23 ± 1 |

**COCOCN.N[C@H](O)[C@@H](O)F**

| product | barrier (kJ/mol) | reaction energy (kJ/mol) |
|---|---|---|
| COCOCN.F.NC(O)C=O | 111 ± 4 | 57 ± 4 |

**CC(=O)NCC(=O)O.N**

| product | barrier (kJ/mol) | reaction energy (kJ/mol) |
|---|---|---|
| CC(=O)NCC(N)(O)O | 153 ± 3 | 2 ± 3 |
| CC(N)(O)NCC(=O)O | 198 ± 3 | 32 ± 3 |